Calculated relative energies of isomers, kJ/mol (gas phase, no zero-point energy; best shapes found; ±3 kJ/mol)

| isomer | energy |
|---|---|
| CCOC(C)(Cl)C(N)(N)Cl | 0 |
| CCOC(Cl)(Cl)C(C)(N)N | 19 |
| CCOC(CCl)C(N)(N)Cl | 37 |